Computed reactions, easiest found (gas phase, electronic energies; reactants and products apart)

product, barrier, reaction energy (kJ/mol)

**CSC(=O)CS(C)(=O)=O.P**
CSC(O)(P)CS(C)(=O)=O	220 ± 3	-20 ± 3
CSC(=O)CS(C)(=O)(O)P	273 ± 3	212 ± 3
CSC(CS(C)(=O)=O)OP	274 ± 3	-32 ± 3
CSC(=O)C[SH](C)(=O)OP	308 ± 3	210 ± 3


**C1=CCC=C1.CSC(C)=O**
CS[C@@H]1C=C[C@H](C(C)=O)C1	157 ± 3	-50 ± 3
CSC(=O)CC1C=CCC1	201 ± 3	-78 ± 3
CC(=O)SCC1C=CCC1	225 ± 9	-82 ± 3
CSC(=O)CC1CC=CC1	327 ± 3	-79 ± 3
CC(=O)SCC1CC=CC1	370 ± 4	-81 ± 3


**CN(S)C(C)(Cl)C=O**
C=C(C=O)N(C)S.Cl	134 ± 2	69 ± 2
CC(=C=O)N(C)S.Cl	167 ± 2	98 ± 2
CN1S[C@@H](O)[C@@]1(C)Cl	176 ± 3	1 ± 2
C/N=C(/C)Cl.O=CS	255 ± 2	-22 ± 2